Computed reactions and their energies (electronic energies, gas phase; reactants and products apart; ±0.03 eV)

CCC(S)SC.O=C1OOC1=O
  CCC(SC)[SH]=O.O=C=O.[C-]#[O+]   energy change -2.77 eV  (loss of carbon monoxide)
  CS[C@H](S)[C@@H](C)C(=O)OOC=O   energy change -1.11 eV

C=C(O)CC(Cl)SNC
  C=C(O)/C=C/SNC.Cl   energy change 0.60 eV  (loss of hydrogen chloride)
  CN1S[C@H](Cl)C[C@@]1(C)O   energy change -0.66 eV
  C#CCC(Cl)SNC.O   energy change 1.30 eV  (loss of water)
  C=C=O.CNSC(C)Cl   energy change 0.65 eV  (loss of ketene)

C=C=C1CC1(C)Br
  C=C(Br)CC#CC   energy change -0.75 eV
  C=C(Br)C1=C(C)C1   energy change -0.13 eV  ([1,3] shift of a group)
  Br.C#CC1=C(C)C1   energy change 1.34 eV  (loss of hydrogen bromide)
  Br.C=C=C1CC1=C   energy change 1.28 eV  (loss of hydrogen bromide)
  C=C=CCC(=C)Br   energy change -0.60 eV
  Br.C=C=C1C=C1C   energy change 1.63 eV  (loss of hydrogen bromide)
  CC#C/C=C(\C)Br   energy change -0.98 eV

CC1NC(=S)COC1=O
  CC1N=C(S)COC1=O   energy change 0.39 eV  ([1,3] hydrogen shift)
  CC1NC(S)=COC1=O   energy change 0.58 eV  ([1,3] hydrogen shift)
  C=CC(=O)OCC(=N)S   energy change 0.85 eV
  CC(=N)C(=O)OCC=S   energy change 1.01 eV
  CC(C=O)NC(=S)C=O   energy change 0.60 eV
  CC(=C=O)NC(=S)CO   energy change 1.54 eV
  C[C@H]1N2C(=S)CO[C@]12O   energy change 1.82 eV
  C[C@H]1N2C(=S)CO[C@@]12O   energy change 1.86 eV